Substituent effects on [R]C=C with methanethiol (addition), computed (gas phase, no zero-point energy; relative to separate molecules; lowest routes found)

R = fluoromethyl: C=CCF.CS → CSCCCF

| R | barrier (kJ/mol) | reaction energy (kJ/mol) |
|---|---|---|
| trimethylsilyl | 179 ± 2 | -98 ± 2 |
| silyl | 184 ± 2 | -99 ± 2 |
| H | 190 ± 1 | -106 ± 1 |
| tert-butyl | 195 ± 2 | -95 ± 2 |
| methyl | 198 ± 2 | -95 ± 2 |
| phenyl | 201 ± 3 | -91 ± 3 |
| oxiranyl | 202 ± 2 | -97 ± 2 |
| mercapto | 205 ± 1 | -98 ± 2 |
| vinyl | 209 ± 2 | -80 ± 2 |
| fluoromethyl | 215 ± 2 | -104 ± 2 |
| hydroxy | 224 ± 2 | -87 ± 1 |